Computed barriers and reaction energies (gas phase, no zero-point energy; products apart)

C[NH:1][C:2]12NCC(=S)C1=NC[O:3]2 → C/[N:1]=[C:2]1\NCC(=S)\C1=N\C[OH:3] (rearrangement): broken N1-H4, C2-O3; formed O3-H4; activation energy 29 ± 1 kcal/mol   reaction energy -8 ± 1 kcal/mol

CN[C:1]12O[CH2:3]N=C1C(=S)C[NH:2]2 → CN[c:1]1o[cH:3]nc1C(=S)C[NH2:2] (rearrangement): broken C1-N2, C3-H4; formed N2-H4; activation energy 56 ± 1 kcal/mol   reaction energy -29 ± 1 kcal/mol

CN[C:1]12C(=NC[O:3]1)C(=S)C[NH:2]2 → CN[C:1]1=[N:2]CC(=S)/C1=N/C[OH:3] (rearrangement): broken C1-O3, N2-H4; formed O3-H4; activation energy 57 ± 1 kcal/mol   reaction energy -9 ± 1 kcal/mol

C[NH:1][C:2]12NCC(=S)C1=N[CH2:3]O2 → C[NH2:1].S=C1CN[c:2]2o[cH:3]nc21 (loss of methylamine): broken N1-C2, C3-H4; formed N1-H4; activation energy 58 ± 2 kcal/mol   reaction energy -1 ± 1 kcal/mol